Computed reactions and their energies (gas phase, electronic energies; products apart; ±0.03 eV)

product, reaction energy (eV)

Reactions of CC(=S)[C@H]1CN=CO[C@@H]1C
C=N[C@@H]1O[C@H](C)C=C(C)S1	0.59  ([3,3] sigmatropic shift)
C/C=C/C(C)=S.C=NC=O	1.35  (retro-[4+2] cycloaddition)
C[C@H]1O[C@H]2N=C[C@@H]1[C@@H](C)S2	-0.08
C=C(S)[C@H]1CN=CO[C@@H]1C	0.21  ([1,3] hydrogen shift)
C=CO/C=N\C/C=C(/C)S	1.26
C/C=C(/C/N=C\O)C(C)=S	0.67
C=NCC(C(C)=O)C(C)=S	0.50